Loss of hydrogen sulfide: 6 computed examples (gas phase, electronic energies; products apart; closed-shell steps only; from a machine-learned potential)

(barrier, reaction energy; kJ/mol)
- CC[C@@H](C)[C@H](C)CCS → C=C[C@@H](C)[C@H](C)CC.S: 308 ± 3, 85 ± 3
- CC1=C[C@@H](C)C(C)=N[C@@H]1S → Cc1cnc(C)c(C)c1.S: 140 ± 3, -49 ± 3
- N[C@@H](S)[C@H]1NOCO1 → N/C=C1\NOCO1.S: 261 ± 3, 94 ± 2
- CC(N)(N)S → CC(=N)N.S: 110 ± 1, 28 ± 1
- CC(C=O)C(=O)S → CC(=C=O)C=O.S: 261 ± 2, 92 ± 2
- N=C(S)C1=C(S)CC1 → N=C=C1CC=C1S.S: 307 ± 2, 170 ± 2